Computed reactions, easiest found (electronic energies, gas phase; relative to the pair in contact; products in contact; from a machine-learned potential, ±0.6 kcal/mol)

Start: C[S-].O=[N+]([O-])CN=C=S

| product | barrier (kcal/mol) | reaction energy (kcal/mol) | kind |
|---|---|---|---|
| CS.[O-]N([O-])/C=N\C#[S+] | 2 | -9 | hydrogen transfer between molecules |
| CSCN=C=S.O=N[O-] | 16 | -20 | substitution at carbon |
| CSN(C#[S+])CN([O-])[O-] | 28 | 27 | addition |